Calculated reactions, lowest barriers found (gas phase, no zero-point energy; reactants and products apart; closed-shell steps only; machine-learned potential)

Reactions of O=C/N=C\C(O)O

| product | barrier (kcal/mol) | reaction energy (kcal/mol) |
|---|---|---|
| O[C@@H]1C=N[C@@H](O)O1 | 38.1 ± 0.5 | -4.4 ± 0.5 |
| O.O=C/C=N\C=O | 45.2 ± 0.5 | +14.2 ± 0.5 |
| N=CC(O)OC=O | 74.7 ± 0.5 | -7.7 ± 0.5 |


Reactions of CCN(N)CC1=C(C)C1

| product | barrier (kcal/mol) | reaction energy (kcal/mol) |
|---|---|---|
| C/C=N/CC1=C(C)C1.N | 77.7 ± 0.6 | -11.6 ± 0.6 |
| CCN1C[C@@]2(C[C@@H]2C)N1 | 83.5 ± 0.6 | -14.6 ± 0.6 |


Reactions of C=C(O)/C(Br)=C(/C)CS

| product | barrier (kcal/mol) | reaction energy (kcal/mol) |
|---|---|---|
| C/C(O)=C(/Br)C1(C)CS1 | 31.8 ± 0.6 | -7.9 ± 0.6 |
| C/C(O)=C(Br)\C(C)=C\S | 38.9 ± 0.7 | -7.9 ± 0.6 |
| CC1=C(Br)C(C)(O)SC1 | 40.7 ± 2.1 | -22.2 ± 0.6 |
| C=C(C)/C(Br)=C(/O)CS | 48.3 ± 0.6 | -4.4 ± 0.6 |


Reactions of CCCSCCl.CSC(C)=N

| product | barrier (kcal/mol) | reaction energy (kcal/mol) |
|---|---|---|
| CCCS[C@@H](Cl)[C@](C)(N)SC | 59.0 ± 0.8 | -13.3 ± 0.8 |